Easiest reactions found, calculated (gas phase, no zero-point energy; products apart; closed-shell steps only; from a machine-learned potential)

{
  "reactant": "C=C(O)C(=C)OC1CCC1",
  "reactions_kj_mol": [
    {
      "product": "C1=CCC1.C=C(O)C(C)=O",
      "barrier": 197,
      "reaction_energy": 30,
      "error": 2
    },
    {
      "product": "C=C(OC1CCC1)C(C)=O",
      "barrier": 265,
      "reaction_energy": -45,
      "error": 2,
      "type": "[1,3] hydrogen shift"
    },
    {
      "product": "C/C(O)=C1\\C[C@H]2CC[C@H]2O1",
      "barrier": 320,
      "reaction_energy": -69,
      "error": 9
    }
  ]
}

{
  "reactant": "ONS[C@H]1N[C@@H]2CO[C@H]1C2",
  "reactions_kj_mol": [
    {
      "product": "N=O.S[C@H]1N[C@@H]2CO[C@H]1C2",
      "barrier": 246,
      "reaction_energy": 102,
      "error": 9
    },
    {
      "product": "OCC1CC=C(SNO)N1",
      "barrier": 291,
      "reaction_energy": -3,
      "error": 3
    }
  ]
}